Loss of hydrogen bromide, calculated barrier and reaction energy (electronic energies, gas phase; products apart)

(barrier, reaction energy; kcal/mol)
- CC#CC(N)(O)Br → Br.CC#CC(N)=O: 6.5 ± 0.5, -5.5 ± 0.5
- C=C/C(F)=N/C(O)(Br)C(N)=O → Br.C=C/C(F)=N/C(=O)C(N)=O: 28.9 ± 0.8, +6.5 ± 0.8
- CC1=C(C)C(Br)CC1 → Br.CC1=CCC=C1C: 32.7 ± 0.6, +19.6 ± 0.6
- C/N=N/C(C)(F)Br → Br.C=N/N=C(/C)F: 49.1 ± 2.1, +10.2 ± 0.6
- CCC1=CCC(Br)[Si]1(C)C → Br.CCC1=CC=C[Si]1(C)C: 51.5 ± 0.7, +19.2 ± 0.7
- NCCC(F)Br → Br.NC/C=C/F: 53.1 ± 0.4, +22.5 ± 0.5